Loss of formic acid: 7 computed examples (electronic energies, gas phase; closed-shell steps only; from a machine-learned potential)

(barrier; kcal/mol)
- O=COC1(S)CC1 → O=CO.S=C1CC1: 32 ± 1
- O=COC1(S)CC1 → O=CO.SC1=CC1: 59 ± 1
- C=NCCSOCO → C=NCCS.O=CO: 66 ± 2
- C=CC(=N)C(=O)OCO → C=CC(N)=C=O.O=CO: 67 ± 1
- CO/C(CC(=O)O)=N/CCC(=O)O → C=C(/N=C/CC(=O)O)OC.O=CO: 70 ± 1
- CO/C(CC(=O)O)=N/C[SiH3] → C=C(/N=C/[SiH3])OC.O=CO: 70 ± 1
- CO/C(CCCO)=N/CC(=O)O → C=N/C(=C\CCO)OC.O=CO: 77 ± 1